Calculated reaction path (electronic energies, gas phase; ±0.6 kcal/mol)

CCC(=S)OC(O)S → CCC(=O)S.O=CS

16
reactant, positions in Å
C 1.8 0.8 -1.2
C 1.4 -0.6 -0.8
C -0.0 -0.7 -0.5
S -1.2 -1.4 -1.4
O -0.3 -0.0 0.7
C -1.7 0.1 1.1
O -2.2 -1.1 1.5
S -1.7 1.3 2.4
H 1.6 1.5 -0.4
H 2.9 0.9 -1.4
H 1.3 1.2 -2.1
H 1.6 -1.3 -1.6
H 2.0 -0.9 0.1
H -2.2 0.5 0.2
H -2.3 -1.6 0.7
H -1.2 0.4 3.3

16
transition state, 16 kcal/mol above the reactant
C 2.2 0.7 -0.8
C 1.4 -0.6 -1.0
C 0.0 -0.6 -0.4
S -1.0 -1.9 -0.9
O -0.2 0.3 0.4
C -2.2 0.3 1.0
O -2.3 -0.9 1.4
S -2.3 1.6 2.1
H 2.3 0.9 0.3
H 3.2 0.6 -1.2
H 1.7 1.5 -1.3
H 1.4 -0.9 -2.1
H 2.0 -1.5 -0.5
H -2.4 0.6 -0.0
H -2.0 -1.5 0.4
H -2.2 0.8 3.2

16
product, -5 kcal/mol relative to the reactant
C 2.3 0.6 -1.7
C 1.5 -0.7 -1.5
C 0.4 -0.6 -0.6
S -0.5 -2.1 -0.4
O 0.1 0.4 0.0
C -2.3 0.5 2.2
O -2.6 -0.7 2.0
S -3.0 1.6 3.3
H 2.7 0.9 -0.7
H 3.1 0.5 -2.4
H 1.6 1.4 -2.0
H 1.1 -1.0 -2.5
H 2.2 -1.5 -1.2
H -1.4 0.9 1.6
H -1.4 -1.6 0.5
H -3.9 0.7 3.8

Bond lengths, start to saddle to product (Å; atoms in order): O5–C6 1.45, 2.03, 3.16; O7–H15 0.97, 1.13, 2.12; S4–H15 2.41, 1.72, 1.35